Lowest calculated barriers found (gas phase, electronic energies; reactants and products apart; closed-shell steps only; from a machine-learned potential, ±0.02 eV)

From CC(O)(C=N)OC=O

| product | barrier (eV) | reaction energy (eV) |
|---|---|---|
| CC(=O)C=N.O=CO | 0.82 | 0.35 |
| C=C(O)C=N.O=CO | 1.65 | 0.52 |
| C[C@]1(O)C=N[C@@H](O)O1 | 2.23 | 0.05 |
| CC(O)=C=N.O=CO | 2.47 | 1.44 |


From CCC#C/N=C(/C)O

| product | barrier (eV) | reaction energy (eV) |
|---|---|---|
| CCC=C=NC(C)=O | 1.17 | -0.37 |


From CC1(Cl)COPN1

| product | barrier (eV) | reaction energy (eV) |
|---|---|---|
| CC1=NPOC1.Cl | 0.95 | 0.54 |
| CC1=COPN1.Cl | 1.26 | 0.71 |
| CC(Cl)(CO)N=P | 2.93 | 1.32 |
| CC1(Cl)COP=N1.[H][H] | 3.13 | 0.99 |


From BC(C)(CO)C(C)(C)C

| product | barrier (eV) | reaction energy (eV) |
|---|---|---|
| [BH3-]C(C)(C=[OH+])C(C)(C)C | 0.62 | 0.45 |
| CC(BC(C)(C)C)CO | 1.57 | -0.49 |
| CC1C[OH+][BH-]1C(C)(C)C | 1.62 | -0.50 |


From C[C@@H](F)O[C@H](C)F

| product | barrier (eV) | reaction energy (eV) |
|---|---|---|
| C=COC(C)F.F | 2.52 | 0.91 |
| C=CF.CC(O)F | 3.27 | 1.09 |
| CC(F)F.CC=O | 3.63 | 0.55 |


From C#N.COC(=O)/C=C/C1CO1

| product | barrier (eV) | reaction energy (eV) |
|---|---|---|
| CO/C(O)=C/[C@H](C#N)[C@@H]1CO1 | 1.75 | -0.01 |
| CO/C(=C/CC1CO1)OC#N | 3.18 | 0.92 |